Computed reactions and their energies (electronic energies, gas phase; products apart; ±0.7 kcal/mol)

CC(C)(Cl)C([CH:1](C)[CH2:2][NH2:3])=[O:4]>>CC(C)(Cl)/C(=[CH:1]/C)[OH:4].[CH2:2]=[NH:3]
broken C1–C2, N3–H5; formed O4–H5
energy change +31 kcal/mol

CC(C)(Cl)C([CH:1](C)C[NH2:2])=[O:3]>>CC(C)(Cl)/C(=[C:1](\C)C[NH2:2])[OH:3]
broken C1–H4, N2–H5; formed N2–H4, O3–H5
energy change +10 kcal/mol

CC(C)(Cl)[C:3](=O)[CH:2](CN)[CH3:1]>>CC(C)(Cl)[CH:3]=O.NC[CH:2]=[CH2:1]
broken C1–H4, C2–C3; formed C3–H4
energy change +31 kcal/mol

C#C/C(=C(/C=[NH:2])OC)[CH:1]=O>>C#CC(/C(=C\[NH2:2])OC)=[C:1]=O
broken C1–H3; formed N2–H3
energy change +5 kcal/mol

N=C/C(=C(/C#[CH:1])C=O)[O:2][CH3:3]>>N=CC(C(=C=[CH:1][CH3:3])C=O)=[O:2]
broken O2–C3; formed C1–C3
energy change -22 kcal/mol

CO/C(C=[NH:2])=C(\C#[CH:1])C=O>>COC1=C[NH:2][CH:1]=C=C1C=O
formed C1–N2
energy change +1 kcal/mol